[R]NC(C)=O with methyl vinyl ether (addition): computed barriers against R (gas phase, no zero-point energy; relative to separate molecules; closed-shell steps only; lowest routes found; from a machine-learned potential, ±3 kJ/mol)

R = acetamido: C=COC.CC(=O)NNC(C)=O → C=C(NNC(C)=O)OC(C)OC

| R | barrier relative to R = H (kJ/mol) | reaction energy (kJ/mol) |
|---|---|---|
| methoxy | -12 | +8 |
| fluoro | -6 | +5 |
| cyclopropyl | -2 | +18 |
| H | 0 | +27 |
| acetamido | 0 | +23 |
(R = H: 185 kJ/mol)